Loss of methanol, calculated (gas phase, electronic energies; products apart; closed-shell steps only; from a machine-learned potential)

(barrier, reaction energy; kJ/mol)
- C=CC(=O)C(S)OC → C=CC(=O)C=S.CO: 164 ± 2, +74 ± 2
- CO[C@@]1(O)C[C@]1(C)O → CC1(O)CC1=O.CO: 207 ± 1, +113 ± 1
- COC(O)(CO)N[SiH3] → CO.OC/C(O)=N\[SiH3]: 223 ± 2, +59 ± 2
- C=C(C)CC(=C)N(CC)OC → C=C(C)CC(=C)/N=C/C.CO: 227 ± 9, -89 ± 3
- CON1CONC(C)C1 → CC1CN=CON1.CO: 254 ± 3, -106 ± 3
- C=C(C)CC(=C)N(CC)OC → C=C(C)CC(=C)/N=C\C.CO: 261 ± 3, -80 ± 3
- COC(C)(CCl)CCO → C=C(CCl)CCO.CO: 287 ± 3, +83 ± 3
- C=CC(F)(NCN)OC → C=C=C(F)NCN.CO: 295 ± 3, +183 ± 3
- COC(C)(CCl)CCO → C/C(=C\CO)CCl.CO: 303 ± 3, +76 ± 3
- COC(C)/C=C/C(C)C → CC=C=CC(C)C.CO: 333 ± 2, +120 ± 2
- CC[C@@H](P)[C@@H](S)CO → CCC(P)C=S.CO: 344 ± 2, +93 ± 2
- COC(C)/C=C/C(C)C → C/C=C/C=C(C)C.CO: 344 ± 2, +50 ± 2